Calculated reaction energies (gas phase, electronic energies; products apart; closed-shell steps only; machine-learned potential, ±2 kJ/mol)

CC(C)C([CH2:1][C:3]#[CH:4])=[O:2]>>CC(C)c1[cH:1][cH:3][cH:4][o:2]1
broken C1–H5; formed O2–C4, C3–H5
ΔE = -129 kJ/mol

CC(C)[C:1]([CH2:2]C#[CH:4])=[O:3]>>CC(C)[CH:1]1[CH:2]=C=[CH:4][O:3]1
broken C2–H5; formed C1–H5, O3–C4
ΔE = 170 kJ/mol

C#C[CH2:1]C(C(C)C)=[O:2]>>C#C/[CH:1]=C(/C(C)C)[OH:2]
broken C1–H3; formed O2–H3
ΔE = 8 kJ/mol

C[CH:3](C)[C:1](=O)[CH2:2]C#[CH:4]>>C(=[CH2:2])=[CH2:4].C[C:3](C)=[C:1]=O
broken C1–C2, C3–H5; formed C4–H5
ΔE = 117 kJ/mol

C#CCC(=[O:1])[CH:2](C)C>>C#CCC([OH:1])=[C:2](C)C
broken C2–H3; formed O1–H3
ΔE = 40 kJ/mol

---

C[C:3](C)([CH2:1]C(c1ccccc1)=[O:2])[CH3:4]>>C[C:3](C)=[CH2:4].c1ccc(C(=[CH2:1])[OH:2])cc1
broken C1–C3, C4–H5; formed O2–H5
ΔE = 142 kJ/mol

CC(C)(CC(=O)c1c[cH:2]cc[cH:1]1)[CH3:3]>>CC1(C)CC(=O)C2=C[CH:2](C=C[CH2:1]2)[CH2:3]1
broken C3–H4; formed C1–H4, C2–C3
ΔE = 234 kJ/mol

---

CC[C:1](B(O)[OH:3])=[O:2]>>CC[C:1]1([OH:2])B(O)[O:3]1
broken O3–H4; formed C1–O3, O2–H4
ΔE = 147 kJ/mol

C[CH2:1]C(B(O)O)=[O:2]>>C/[CH:1]=C(\B(O)O)[OH:2]
broken C1–H3; formed O2–H3
ΔE = 20 kJ/mol

O=[C:1](B(O)O)[CH2:2][CH3:3]>>O=[CH:1]B(O)O.[CH2:2]=[CH2:3]
broken C1–C2, C3–H4; formed C1–H4
ΔE = 140 kJ/mol

C[CH2:1]C(B(O)O)=[O:2]>>C/[CH:1]=C(/B(O)O)[OH:2]
broken C1–H3; formed O2–H3
ΔE = 15 kJ/mol

C[CH2:2][C:1](=O)[B:3](O)O>>C[CH:2]=[C:1]=O.O[BH:3]O
broken C1–B3, C2–H4; formed B3–H4
ΔE = 141 kJ/mol

O=[C:1]([CH2:2][CH3:4])[B:3](O)O>>O=[C:1]([CH2:2][B:3](O)O)[CH3:4]
broken C1–B3, C2–C4; formed C1–C4, C2–B3
ΔE = -48 kJ/mol